Computed reactions, easiest found (electronic energies, gas phase; relative to the pair in contact; products in contact; ±3 kJ/mol)

Start: C=[N+]([O-])[O-].CS(=O)(=O)C1CO1
  C=[N+]([O-])OCC([O-])S(C)(=O)=O   activation energy 70 kJ/mol, energy change -39 kJ/mol
  C=[N+]([O-])OCC=O.CS(=O)[O-]   activation energy 75 kJ/mol, energy change -42 kJ/mol
  CS(=O)([O-])=COCC[N+](=O)[O-]   activation energy 248 kJ/mol, energy change 3 kJ/mol
Start: C=[N+]([O-])[O-].CCC1=CC(=O)C=CC1=O
  CCC1=C([O-])C=CC(=O)C1C[N+](=O)[O-]   activation energy 26 kJ/mol, energy change -42 kJ/mol  (addition)
  CCC1=CC(=O)C(C[N+](=O)[O-])C=C1[O-]   activation energy 28 kJ/mol, energy change -50 kJ/mol  (addition)